Computed reactant, transition state and product (gas phase, electronic energies; ±3 kJ/mol)

C=C(C=O)C(=C)C(C)C(C)=O → C=C1[C@@H](C)C(=O)C[C@@]1(C)C=O

Start (Å)
C 0.14 -0.80 -2.22
C 0.00 -1.37 -1.01
C 0.15 -2.85 -0.95
O 0.74 -3.51 -1.78
C -0.35 -0.63 0.21
C -0.23 -1.19 1.42
C -0.81 0.81 0.04
C -1.47 1.42 1.27
C 0.34 1.73 -0.37
C 1.66 1.57 0.33
O 0.17 2.58 -1.22
H 0.40 -1.43 -3.06
H 0.01 0.26 -2.40
H -0.35 -3.35 -0.10
H -0.49 -0.65 2.32
H 0.14 -2.19 1.56
H -1.52 0.85 -0.79
H -0.77 1.51 2.11
H -2.31 0.81 1.59
H -1.83 2.42 1.03
H 2.29 2.43 0.13
H 1.52 1.44 1.41
H 2.15 0.67 -0.03

Saddle point (Å), 235 kJ/mol above the start
C 0.64 -0.61 -1.84
C 0.12 -1.31 -0.71
C 0.45 -2.73 -0.58
O 1.13 -3.33 -1.40
C -0.51 -0.57 0.37
C -0.81 -1.15 1.56
C -0.81 0.90 0.12
C -1.53 1.60 1.27
C 0.37 1.79 -0.31
C 1.74 1.31 -0.21
O 0.12 2.88 -0.78
H 1.13 -1.25 -2.57
H -0.03 0.11 -2.31
H 0.04 -3.27 0.28
H -1.25 -0.58 2.36
H -0.61 -2.19 1.77
H -1.48 0.94 -0.75
H -0.90 1.63 2.17
H -2.46 1.10 1.52
H -1.74 2.62 0.97
H 2.51 1.98 -0.55
H 2.00 0.51 0.47
H 1.45 0.15 -1.38

Product (Å), -73 kJ/mol from the start
C 0.36 -0.87 -2.02
C 0.65 -0.70 -0.54
C 1.26 -1.96 0.05
O 1.38 -3.00 -0.54
C -0.62 -0.34 0.23
C -1.40 -1.21 0.87
C -0.79 1.16 0.20
C -1.51 1.80 1.37
C 0.64 1.67 0.01
C 1.57 0.50 -0.26
O 0.97 2.83 0.09
H 1.28 -1.10 -2.56
H -0.33 -1.69 -2.18
H 1.58 -1.85 1.11
H -2.28 -0.88 1.41
H -1.19 -2.27 0.85
H -1.31 1.43 -0.73
H -1.05 1.51 2.31
H -2.56 1.51 1.39
H -1.45 2.89 1.28
H 2.27 0.72 -1.06
H 2.14 0.35 0.66
H -0.06 0.04 -2.44

Changing bonds at start, saddle and product (Å; atoms numbered as listed): C10–H23 1.09, 1.68, 2.76; C1–H23 3.31, 1.20, 1.09; C2–C10 3.63, 3.13, 1.54


N#Cc1ccc(CCO)cc1 → N#CC1=CC=C2CCOC2C1

Start (Å)
C -1.57 2.09 -0.78
C -0.27 2.01 0.01
O -2.63 1.42 -0.14
C 0.22 0.60 0.13
C -0.17 -0.20 1.21
C 0.23 -1.53 1.29
C 1.04 -2.07 0.30
C 1.48 -3.43 0.39
N 1.84 -4.53 0.46
C 1.45 -1.28 -0.78
C 1.03 0.04 -0.86
H -1.41 1.70 -1.79
H -1.88 3.13 -0.86
H 0.49 2.62 -0.49
H -0.44 2.43 1.00
H -2.42 0.48 -0.12
H -0.79 0.22 1.98
H -0.08 -2.14 2.13
H 2.08 -1.70 -1.54
H 1.35 0.65 -1.69

Saddle point (Å), 355 kJ/mol above the start
C -1.52 1.72 -0.47
C -0.09 2.21 -0.15
O -1.76 0.60 0.43
C 0.57 0.90 0.13
C -0.29 0.17 1.08
C -0.40 -1.26 0.83
C 0.66 -1.89 0.07
C 0.70 -3.32 0.03
N 0.71 -4.48 0.01
C 1.60 -1.17 -0.61
C 1.45 0.26 -0.66
H -1.60 1.37 -1.50
H -2.29 2.47 -0.28
H 0.34 2.75 -0.99
H -0.12 2.86 0.72
H -1.52 -0.55 0.10
H -0.40 0.59 2.07
H -0.87 -1.87 1.59
H 2.37 -1.67 -1.18
H 2.02 0.82 -1.40

Product (Å), +102 kJ/mol from the start
C -1.66 1.92 -0.18
C -0.17 2.25 -0.31
O -1.73 0.88 0.81
C 0.42 0.90 -0.11
C -0.51 0.14 0.80
C -0.68 -1.29 0.33
C 0.69 -1.89 0.09
C 0.87 -3.29 0.30
N 0.99 -4.42 0.48
C 1.70 -1.12 -0.37
C 1.48 0.29 -0.65
H -2.06 1.56 -1.13
H -2.27 2.74 0.18
H 0.09 2.70 -1.27
H 0.13 2.92 0.49
H -1.24 -1.30 -0.62
H -0.11 0.13 1.82
H -1.24 -1.87 1.05
H 2.67 -1.57 -0.58
H 2.17 0.82 -1.30

Bond lengths, start to saddle to product (Å; atoms in order): O3–H16 0.96, 1.23, 2.65; O3–C5 3.24, 1.67, 1.42; C6–H16 3.62, 1.52, 1.10